[R]C=[N+]=[N-] with methyl vinyl ether ([2+1] cycloaddition): calculated barriers for 5 substituents R (gas phase, no zero-point energy; relative to separate molecules; lowest routes found; ±0.6 kcal/mol)

R = carboxy: C=COC.[N-]=[N+]=CC(=O)O → COC1CN1/N=C/C(=O)O

| R | barrier (kcal/mol) | reaction energy (kcal/mol) |
|---|---|---|
| H | 30.1 | -3.2 |
| fluoromethyl | 28.4 | -1.2 |
| carboxy | 33.0 | 4.3 |
| dihydroxyboryl | 40.2 | 6.0 |
| ethyl | 29.1 | -8.1 |